Computed reactions and barriers (gas phase, electronic energies; reactants and products apart; closed-shell steps only; from a machine-learned potential)

CC(/C(C)=[C:2](/O)[SiH3:3])=[CH2:1] → CC1=C(C)[CH:2](O)[SiH2:3][CH2:1]1 (rearrangement): broken Si3–H4; formed C1–Si3, C2–H4; barrier 43.4 ± 0.6 kcal/mol   energy change -18.4 ± 0.6 kcal/mol

CC(/C(C)=C(/O)[SiH3:2])=[CH2:1] → CC(=C(C)[CH3:1])C(O)=[SiH2:2] ([1,5] hydrogen shift): broken Si2–H3; formed C1–H3; barrier 60.6 ± 2.1 kcal/mol   energy change 22.4 ± 0.6 kcal/mol

C=C(C)/[C:1]([CH3:2])=[C:3](/[OH:4])[SiH3:5] → C=C(C)[C:1](=[C:3]=[O:4])[SiH3:5].[CH4:2] (loss of methane): broken C1–C2, C3–Si5, O4–H6; formed C1–Si5, C2–H6; barrier 83.0 ± 0.6 kcal/mol   energy change 2.1 ± 0.6 kcal/mol

NOC(=[CH2:1])[C:2](=C=O)[NH:3][NH2:4] → NOC([CH3:1])=[C:2]=C=O.[NH:3]=[NH:4] (fragmentation): broken C2–N3, N4–H5; formed C1–H5; barrier 54.9 ± 0.7 kcal/mol   energy change 15.3 ± 0.6 kcal/mol

CC1=C(C)[CH2:2][C:1](=O)N=C1Cl → CC(/C(C)=C(/Cl)N=[C:1]=O)=[CH2:2] (ring opening): broken C1–C2; barrier 34.5 ± 0.7 kcal/mol   energy change 14.0 ± 0.7 kcal/mol

CC1=C(C)[CH2:2]C(=O)[N:1]=C1Cl → Cc1c(Cl)[nH:1]c(=O)[cH:2]c1C ([1,5] hydrogen shift): broken C2–H3; formed N1–H3; barrier 50.5 ± 0.7 kcal/mol   energy change -18.1 ± 0.7 kcal/mol

CC1=C([CH3:1])CC(=[O:2])N=C1Cl → CC1=C(Cl)N=C([OH:2])CC1=[CH2:1] ([1,7] hydrogen shift): broken C1–H3; formed O2–H3; barrier 72.7 ± 0.7 kcal/mol   energy change 5.0 ± 0.7 kcal/mol

CC1=[C:1](C)[C:2](Cl)=[N:3]C(=O)[CH2:4]1 → CC1=[CH:4]C(=O)[N:3]2[C@:1]1(C)[C@@H:2]2Cl (rearrangement): broken C4–H5; formed C1–N3, C2–H5; barrier 87.5 ± 0.7 kcal/mol   energy change 17.0 ± 0.7 kcal/mol

CC1=[C:1]([CH3:2])[C:3](Cl)=NC(=O)C1 → CC(CC(=O)/N=[CH:3]/Cl)=[C:1]=[CH2:2] (rearrangement): broken C1–C3, C2–H4; formed C3–H4; barrier 123.4 ± 0.7 kcal/mol   energy change 40.1 ± 0.7 kcal/mol

C(=C/[CH2:2][Cl:3])/[PH2:1] → C(C=[CH2:2])=[PH:1].[ClH:3] (loss of hydrogen chloride): broken P1–H4, C2–Cl3; formed Cl3–H4; barrier 44.6 ± 0.3 kcal/mol   energy change 11.5 ± 0.3 kcal/mol

ClC/[CH:1]=[CH:2]\[PH2:3] → ClC[CH:1]1[CH2:2][PH:3]1 (rearrangement): broken P3–H4; formed C1–P3, C2–H4; barrier 49.7 ± 2.0 kcal/mol   energy change -6.3 ± 0.3 kcal/mol

P/[CH:1]=C\[CH2:2][Cl:3] → P[CH:1](C=[CH2:2])[Cl:3] ([1,3] shift of a group): broken C2–Cl3; formed C1–Cl3; barrier 52.5 ± 0.4 kcal/mol   energy change 0.7 ± 0.3 kcal/mol

Cl[CH2:2]/C=C\[PH2:1] → Cl/[CH:2]=C\C=[PH:1].[H:3][H:4] (loss of hydrogen): broken P1–H3, C2–H4; formed H3–H4; barrier 58.9 ± 0.3 kcal/mol   energy change 29.2 ± 0.4 kcal/mol

P/[CH:2]=[CH:1]\[CH2:3][Cl:4] → P[C@@H:2]1[C@H:1]([Cl:4])[CH2:3]1 (rearrangement): broken C3–Cl4; formed C1–Cl4, C2–C3; barrier 60.3 ± 2.0 kcal/mol   energy change 6.8 ± 0.3 kcal/mol

ClC/[CH:1]=C\[PH2:2] → ClC[CH2:1]C=[PH:2] ([1,3] hydrogen shift): broken P2–H3; formed C1–H3; barrier 63.1 ± 0.3 kcal/mol   energy change -2.1 ± 0.3 kcal/mol

N=[C:1]([F:2])[CH2:3]F → N=[C:1]=[CH:3]F.[FH:2] (loss of hydrogen fluoride): broken C1–F2, C3–H4; formed F2–H4; barrier 70.6 ± 0.3 kcal/mol   energy change 37.5 ± 0.3 kcal/mol

FC(=[NH:1])[CH2:2]F → F/C([NH2:1])=[CH:2]\F ([1,3] hydrogen shift): broken C2–H3; formed N1–H3; barrier 73.0 ± 0.4 kcal/mol   energy change 14.0 ± 0.3 kcal/mol

FC(=[NH:1])[CH2:2][F:3] → FC1=[N:1][CH2:2]1.[FH:3] (loss of hydrogen fluoride): broken N1–H4, C2–F3; formed N1–C2, F3–H4; barrier 76.3 ± 0.4 kcal/mol   energy change 45.1 ± 0.3 kcal/mol

F[C:2](=[NH:1])[CH2:3]F → F/[CH:2]=[N:1]\[CH2:3]F (rearrangement): broken N1–H4, C2–C3; formed N1–C3, C2–H4; barrier 98.4 ± 2.0 kcal/mol   energy change 6.1 ± 0.3 kcal/mol

N=[C:1]([F:2])[CH2:3]F → F[CH2:3][F:2].[NH+]#[C-:1] (fragmentation): broken C1–F2, C1–C3; formed F2–C3; barrier 101.5 ± 0.4 kcal/mol   energy change 27.9 ± 0.3 kcal/mol

FC[C:2](=[NH:1])[F:3] → FC/[CH:2]=[N:1]\[F:3] (rearrangement): broken N1–H4, C2–F3; formed N1–F3, C2–H4; barrier 112.6 ± 0.4 kcal/mol   energy change 47.2 ± 0.3 kcal/mol

C1N[C:2]1([NH2:1])[Br:3].C=C1[CH:4]2C(=O)[N:5]12 → C1N[C:2]1=[NH:1].C=C1[CH:4]([Br:3])C(=O)[NH:5]1 (exchange): broken N1–H6, C2–Br3, C4–N5; formed Br3–C4, H6–N5; barrier 20.1 ± 0.8 kcal/mol   energy change -38.5 ± 0.8 kcal/mol

BrC1([NH2:1])CN1.C=C1C2N1[C:2]2=[O:3] → C=C1[C@H]2N1[C@:2]2([NH:1][C@@]1(Br)CN1)[OH:3] (addition): broken N1–H4; formed N1–C2, H4–O3; barrier 29.5 ± 0.8 kcal/mol   energy change -12.7 ± 0.8 kcal/mol

CC1O/[C:3]1=[CH:4]\N.C[C:2](=C=[CH2:1])ON → C[C@@H]1O[C@:3]1([C@@:2](C)(C#[CH:1])ON)[CH2:4]N (addition): broken C1–H5; formed C2–C3, H5–C4; barrier 28.6 ± 0.8 kcal/mol   energy change -29.4 ± 0.8 kcal/mol

CC(ON)=[C:2]=[CH2:1].CC1O/[C:3]1=C\[NH2:4] → C/C(ON)=[CH:2]/[CH2:1][C@:3]1(C=[NH:4])O[C@H]1C (addition): broken N4–H5; formed C1–C3, C2–H5; barrier 29.0 ± 0.8 kcal/mol   energy change -52.7 ± 0.8 kcal/mol

C[CH:1](NOO)[N:2](Br)[F:3] → C/[C:1](NOO)=[N:2]/Br.[FH:3] (loss of hydrogen fluoride): broken C1–H4, N2–F3; formed F3–H4; barrier 49.2 ± 0.7 kcal/mol   energy change -45.8 ± 0.6 kcal/mol

C[CH:1](NOO)[N:2](Br)[F:3] → C/[C:1](NOO)=[N:2]\Br.[FH:3] (loss of hydrogen fluoride): broken C1–H4, N2–F3; formed F3–H4; barrier 50.1 ± 0.6 kcal/mol   energy change -45.2 ± 0.6 kcal/mol

OON[CH:2]([CH3:1])[N:3](F)[Br:4] → OON[CH:2]([N:3](F)[CH3:1])[Br:4] (rearrangement): broken C1–C2, N3–Br4; formed C1–N3, C2–Br4; barrier 64.1 ± 0.6 kcal/mol   energy change -15.7 ± 0.6 kcal/mol